Loss of ketene, calculated barrier and reaction energy (gas phase, no zero-point energy; products apart; closed-shell steps only; machine-learned potential, ±0.7 kcal/mol)

(barrier, reaction energy; kcal/mol)
- C=C(O)OC#CC(=C)PO → C=C(C=C=O)PO.C=C=O: 30, -20
- C=C(O)C(/C=C/C)N=N → C/C=C/C=N/N.C=C=O: 47, 6
- C=C(O)C(/C=C/C)N=N → C=C=O.CC/C=C\N=N: 50, 13
- C=C(O)OC#CC(=C)PO → C=C(C#CO)PO.C=C=O: 52, 11
- CC(=O)C(C)(N)C=C=O → C=C=O.CC(=N)C(C)=O: 62, 14
- CCC#CC(CCl)CC=O → C=C=O.CCC=C=CCCl: 69, 23
- CC[C@@H]1SC[C@]1(C)C(C)=O → C=C=O.CC[C@@H]1SC[C@H]1C: 91, 29